Easiest computed reactions found for C#CCC1=CC(=O)NC1=O, by partner (gas phase, electronic energies; relative to the pair in contact; products in contact; closed-shell steps only; ±0.9 kcal/mol)

| partner | products | barrier (kcal/mol) | reaction energy (kcal/mol) |
|---|---|---|---|
| nitrite | C#CCC1(ON=O)C=C([O-])NC1=O | 11.2 | 9.6 |
| acetate | C#CCC1(OC(C)=O)C=C([O-])NC1=O | 12.7 | 8.3 |
| methanethiolate | [CH-]=C(CC1=CC(=O)NC1=O)SC | 14.1 | 10.2 |
| bromide | C=C=CBr.O=C1C=C=C([O-])N1 | 71.5 | 65.7 |
| nitronium | C#C/C=C1/C=C(O[N+](=O)[O-])[NH2+]C1=O | 88.2 | 13.1 |